Easiest reactions found, calculated (electronic energies, gas phase; relative to separate molecules; products apart, ions in contact; closed-shell steps only)

Start: CC[C@@]1(F)[C@@H](C)C[C@@H]1N

| product | barrier (kcal/mol) | reaction energy (kcal/mol) |
|---|---|---|
| C=CC.CC/C(F)=C\N | 65.9 ± 2.1 | 25.6 ± 0.6 |

Start: CN1CPO1.[NH2+]=CC([SiH2-])Cl

| product | barrier (kcal/mol) | reaction energy (kcal/mol) |
|---|---|---|
| C[N+]1([SiH2-])CPO1.N/C=C\Cl | 5.9 ± 0.7 | -11.1 ± 0.8 |
| C=NC.[NH2+]=CC(Cl)[SiH-]OP | 16.1 ± 0.7 | -71.5 ± 0.7 |

Start: CNSC(C)=N.NC=C=C(N)F

| product | barrier (kcal/mol) | reaction energy (kcal/mol) |
|---|---|---|
| CC#N.CNSC(N)/C=C(/N)F | 27.8 ± 0.9 | -26.9 ± 0.8 |

Start: C1=NC2CN2N1.CN=C=C(F)Cl

| product | barrier (kcal/mol) | reaction energy (kcal/mol) |
|---|---|---|
| CN/C(=C(/F)Cl)N1C=NN2CC21 | 28.3 ± 0.9 | -32.5 ± 0.8 |
| CN[C][C@@](F)(Cl)N1C=NN2C[C@@H]21 | 40.2 ± 0.8 | -12.3 ± 0.8 |
| C1=NC2C[N+]2=N1.C[N-]/C=C(/F)Cl | 40.3 ± 2.2 | 21.4 ± 2.2 |

Start: CC#CC(C)=N.CC(F)C1C=C1

| product | barrier (kcal/mol) | reaction energy (kcal/mol) |
|---|---|---|
| CC(N)=C=C(C)C1(C(C)F)C=C1 | 59.7 ± 0.8 | -19.0 ± 0.8 |
| CC(=N)/C(=C(\C)F)C(C)C1C=C1 | 71.7 ± 0.8 | -31.5 ± 0.8 |

Start: CC[C@@]1(C)C[C@@H](N)[C@H]1O

| product | barrier (kcal/mol) | reaction energy (kcal/mol) |
|---|---|---|
| CC[C@@]1(C)C=C[C@H]1O.N | 73.0 ± 0.6 | 22.8 ± 0.6 |
| CCC(C)(C)C(O)C=N | 87.6 ± 0.6 | -7.2 ± 0.6 |

Start: CB1PC1O

| product | barrier (kcal/mol) | reaction energy (kcal/mol) |
|---|---|---|
| CB/P=C/O | 17.0 ± 0.4 | -8.8 ± 0.4 |
| CBC(O)=P | 25.2 ± 0.3 | -6.7 ± 0.3 |
| CB(O)C=P | 27.9 ± 0.3 | -54.4 ± 0.4 |
| CB1C=P1.O | 39.5 ± 0.3 | -9.5 ± 0.3 |

Start: O=CC(S)Br

| product | barrier (kcal/mol) | reaction energy (kcal/mol) |
|---|---|---|
| O[C@@H]1S[C@H]1Br | 39.0 ± 0.3 | 6.5 ± 0.3 |
| Br.O=CC=S | 42.4 ± 0.4 | 17.9 ± 0.4 |
| S[C@@H]1O[C@H]1Br | 46.0 ± 0.4 | 20.7 ± 0.3 |
| Br.O=C=CS | 49.9 ± 2.0 | 16.3 ± 0.4 |
| O=C(Br)CS | 53.9 ± 0.3 | -11.6 ± 0.4 |
| O=C1SC1Br.[H][H] | 62.6 ± 0.4 | 34.6 ± 0.3 |
| O/C=C(\S)Br | 68.1 ± 0.4 | 4.4 ± 0.3 |
| C=O.S=CBr | 74.8 ± 0.3 | 27.5 ± 0.4 |

Start: C=C(C)O/N=C(\O)ONC

| product | barrier (kcal/mol) | reaction energy (kcal/mol) |
|---|---|---|
| C=C(C)ONC(=O)O.C=N | 27.5 ± 0.8 | -31.1 ± 0.7 |
| C=C(C)ONC(=O)ONC | 59.0 ± 0.7 | -10.7 ± 0.7 |
| C=C=C.CNOC(O)N=O | 86.9 ± 0.7 | 56.6 ± 0.7 |

Start: COC#CC=N.ClC1OS1

| product | barrier (kcal/mol) | reaction energy (kcal/mol) |
|---|---|---|
| COC=C=CNSC(=O)Cl | 50.5 ± 2.1 | -63.9 ± 0.7 |

Start: C=CCCOC.COCC(O)F

| product | barrier (kcal/mol) | reaction energy (kcal/mol) |
|---|---|---|
| COCCCCOC(F)COC | 59.7 ± 0.8 | -14.6 ± 0.8 |
| COCCCCC(O)(F)COC | 91.7 ± 0.9 | -27.9 ± 0.8 |

Start: C[C@@]12CN=C(Cl)[C@@H](O1)S2

| product | barrier (kcal/mol) | reaction energy (kcal/mol) |
|---|---|---|
| CC(=O)C/N=C(/Cl)C=S | 28.4 ± 0.7 | -1.0 ± 0.7 |
| CC1([S-])CN=C(Cl)C=[O+]1 | 34.7 ± 2.1 | 32.3 ± 2.1 |
| CC(=S)C/N=C(/Cl)C=O | 36.4 ± 0.7 | 2.3 ± 0.7 |